Computed reactions and their energies (gas phase, no zero-point energy; reactants and products apart; closed-shell steps only; from a machine-learned potential, ±0.7 kcal/mol)

reaction, reaction energy (kcal/mol)
C=C[SiH](Cl)/C=C(\C)O>>CC(=O)[C@@H]1[C@@H](C)[Si@@H]1Cl,7.6
C=C[SiH](Cl)/C=C(\C)O>>C=C[SiH](Cl)C#CC.O,23.6
C=C[SiH](Cl)/C=C(\C)O>>C=C=C[SiH](Cl)C=C.O,30.8
C=C[SiH](Cl)/C=C(\C)O>>C.C=C[SiH](Cl)C=C=O,9.2
C/C=C(\[SiH3])NCC>>C=C.CCC(=N)[SiH3],21.3
CC1=C(CS)C1.ClC1C=CC=C1>>C[C@@]12C[C@]1(CS)[C@H]1C=C[C@@H]2[C@@H]1Cl,-49.3
CC1=C(CS)C1.ClC1C=CC=C1>>CC1=C(CS[C@@H]2C=CC[C@H]2Cl)C1,-22.6
CC1=C(CS)C1.ClC1C=CC=C1>>C=C1C[C@@]1(CS)[C@@H]1C=C[C@H](Cl)C1,-35.5
C=N/C=C\SC.CN1N2CN12>>CSC/C=N\CC1N2N(C)N12,-23.1
C=N/C=C\SC.CN1N2CN12>>CSC/C=N/CC1N2N(C)N12,-26.8
COCN(C)OC(C)C>>C/N=C\OC.CC(C)O,-25.0
COCN(C)OC(C)C>>C/N=C/OC.CC(C)O,-29.4
COCN(C)OC(C)C>>C=NCOC.CC(C)O,-16.1
COCN(C)OC(C)C>>CO.[CH]N(C)OC(C)C,45.5
COCN(C)OC(C)C>>C=CC.COCN(C)O,20.0
COCN(C)OC(C)C>>C=CC.C=[N+](C)[O-].CO,34.6
C/N=C1\CNCC1(N)CS>>C/N=C1\CNCC1N.C=S,31.9
C/N=C1\CNCC1(N)CS>>CN1SC[C@@]2(N)CNC[C@@H]12,3.1
C/N=C1\CNCC1(N)CS>>C=C(NC)C(N)(C=N)CS,9.9
C/N=C1\CNCC1(N)CS>>CN[C@@]12CN1C[C@]2(N)CS,35.0
C[C@@H]1C[C@@H](O)[C@@H]1[C@@H](C)C#N>>C[C@@H]1C[C@H]2OC(=N)[C@H](C)[C@H]12,22.9
C[C@@H]1C[C@@H](O)[C@@H]1[C@@H](C)C#N>>C[C@H](CC=O)C[C@@H](C)C#N,-12.5
C[C@@H]1C[C@@H](O)[C@@H]1[C@@H](C)C#N>>CC(C)[C@H](C=O)[C@@H](C)C#N,-12.4
NC1=C(Cl)C(=O)CN1>>N=C1[NH2+]CC([O-])=C1Cl,29.1
NC1=C(Cl)C(=O)CN1>>N=C(N)/C(Cl)=C1\CO1,48.7
NC1=C(Cl)C(=O)CN1>>Nc1[nH]cc(O)c1Cl,8.6
NC1=C(Cl)C(=O)CN1>>NC1=NCC(=O)C1Cl,3.3
NC1=C(Cl)C(=O)CN1>>N=C1NCC(O)=C1Cl,8.3
NC1=C(Cl)C(=O)CN1>>NC1=NCC(O)=C1Cl,6.0
C=CO/C(=N/C)C(O)C=O>>C=COC1(N=C)[C@@H](O)[C@@H]1O,27.2
C=CO/C(=N/C)C(O)C=O>>C/N=C1/OC(C)OC=C1O,-9.4
C=CO/C(=N/C)C(O)C=O>>C=CO[C@@]1(N=C)OC[C@H]1O,17.2
C=CO/C(=N/C)C(O)C=O>>C=CO/C(=C/C=O)N=C.O,15.8
C=CCC(P)(/C=N/CC)CC>>CC/N=C/[C@@]1(CC)C[C@@H](C)P1,-9.8
C=CCC(P)(/C=N/CC)CC>>CCN[C@@H]1CC=C[C@]1(P)CC,-10.3
C=CCC(P)(/C=N/CC)CC>>CC/N=C/C1(CC)CCCP1,-23.4
C=C1NCCC=C1C(O)NC>>C=C1NCCC=C1C=O.CN,11.3
C=C1NCCC=C1C(O)NC>>C=C1NCCC=C1/C=N\C.O,12.1
C=C1NCCC=C1C(O)NC>>C=C1NCCC=C1/C=N/C.O,8.9
C=C1NCCC=C1C(O)NC>>C=C1[NH2+]CC=C[C-]1C(O)NC,45.4
C=C1NCCC=C1C(O)NC>>CNC(O)C1=C(C)NCC=C1,-0.1
C=C1NCCC=C1C(O)NC>>C=C=C(C=C)C(O)NC.C=N,57.1
C/N=C/P.OC=C=NCO>>C=NC(P)/C(=C/O)NCO,-38.1